Calculated reactions, lowest barriers found (gas phase, no zero-point energy; reactants and products apart; closed-shell steps only; from a machine-learned potential)

Reactions of CC[C@H]1O[C@@H]([SiH3])S1
- CCC=O.[SiH3]C=S: activation energy 139 ± 2 kJ/mol   ΔE = 28 ± 2 kJ/mol
- CCC=S.O=C[SiH3]: activation energy 160 ± 2 kJ/mol   ΔE = 57 ± 2 kJ/mol
- CCC(O)SC=[SiH2]: activation energy 268 ± 2 kJ/mol   ΔE = 30 ± 2 kJ/mol

---

Reactions of CC(C)(C)[O+]1CC1c1ccc(Cl)cc1
- CC(C)COC[CH+]c1ccc(Cl)cc1: activation energy 156 ± 4 kJ/mol   ΔE = -5 ± 4 kJ/mol

---

Reactions of FC#C[C@@H]1[C@@H]2C[C@H]12
- C=C/C=C\C#CF: activation energy 165 ± 2 kJ/mol   ΔE = -127 ± 2 kJ/mol
- C=C/C=C/C#CF: activation energy 178 ± 2 kJ/mol   ΔE = -126 ± 2 kJ/mol

---

Reactions of CCN1S[C@H](N)C[C@@H]1C
- CCN(S)C(C)CC=N: activation energy 224 ± 3 kJ/mol   ΔE = 59 ± 3 kJ/mol
- C=CCC(N)SNCC: activation energy 300 ± 3 kJ/mol   ΔE = 57 ± 3 kJ/mol
- CCN1SC=CC1C.N: activation energy 305 ± 3 kJ/mol   ΔE = 59 ± 3 kJ/mol

---

Reactions of CN(C)CC(N)CBr
- Br.C=C(N)CN(C)C: activation energy 234 ± 2 kJ/mol   ΔE = 60 ± 2 kJ/mol
- CN(C)CC([NH3+])[CH-]Br: activation energy 285 ± 2 kJ/mol   ΔE = 242 ± 2 kJ/mol
- CN(C)/C=C\CBr.N: activation energy 304 ± 2 kJ/mol   ΔE = 61 ± 2 kJ/mol
- CN(C)/C=C/CBr.N: activation energy 340 ± 2 kJ/mol   ΔE = 46 ± 2 kJ/mol
- CN(C)C.N=CCBr: activation energy 409 ± 2 kJ/mol   ΔE = 95 ± 2 kJ/mol
- CBr.CN(C)CC=N: activation energy 439 ± 2 kJ/mol   ΔE = 92 ± 2 kJ/mol

---

Reactions of CC#CC(N)C=S
- Cc1cc(N)cs1: activation energy 153 ± 2 kJ/mol   ΔE = -225 ± 2 kJ/mol
- CC1=C=C(N)CS1: activation energy 168 ± 2 kJ/mol   ΔE = -11 ± 2 kJ/mol
- C=C=C1[C@H](N)[C@@H]1S: activation energy 179 ± 2 kJ/mol   ΔE = 77 ± 2 kJ/mol
- CC(=C=CN)C=S: activation energy 189 ± 2 kJ/mol   ΔE = -33 ± 2 kJ/mol
- C#CC.N=CC=S: activation energy 346 ± 9 kJ/mol   ΔE = 79 ± 2 kJ/mol

---

Reactions of CC(=O)CS[SiH3]
- CC1(O[SiH3])CS1: activation energy 118 ± 2 kJ/mol   ΔE = 6 ± 2 kJ/mol
- C=C(C)[OH+][SiH2][S-]: activation energy 208 ± 2 kJ/mol   ΔE = 35 ± 2 kJ/mol
- C/C(O)=C\S[SiH3]: activation energy 271 ± 2 kJ/mol   ΔE = 37 ± 2 kJ/mol
- C=C(O)CS[SiH3]: activation energy 292 ± 2 kJ/mol   ΔE = 48 ± 2 kJ/mol

---

Reactions of BC#CC#CC.CC1=NN1C
- BC1=C(C)N(C)N=C(C)C#C1: activation energy 124 ± 3 kJ/mol   ΔE = -178 ± 3 kJ/mol
- [BH2-]=C=C=C=C(C)C1(C)N=[N+]1C: activation energy 141 ± 3 kJ/mol   ΔE = 31 ± 9 kJ/mol

---

Reactions of CNC(N)[SiH3].CP1CN2CC21
- CN[C@H](N)[SiH2]C[C@@H]1NCP1C: activation energy 290 ± 9 kJ/mol   ΔE = -176 ± 3 kJ/mol

---

Reactions of CC[SiH](C)COC1=CNS1
- CC[SiH](C)COC(=S)C=N: activation energy 105 ± 9 kJ/mol   ΔE = -142 ± 3 kJ/mol

---

Reactions of BC(=C)C1=CC1.N=C(O)S
- [BH2-]=C(C/[NH+]=C(/O)S)C1=CC1: activation energy 75 ± 3 kJ/mol   ΔE = 64 ± 3 kJ/mol
- BC(=C)[C@H]1C[C@@H]1NC(O)=S: activation energy 92 ± 3 kJ/mol   ΔE = -224 ± 3 kJ/mol

---

Reactions of CC(=O)OC[SH+]C(C)=O
- CC(=O)OC/[S+]=C(\C)O: activation energy 142 ± 3 kJ/mol   ΔE = -47 ± 3 kJ/mol
- C=C(O)[SH+]COC(C)=O: activation energy 347 ± 3 kJ/mol   ΔE = 51 ± 3 kJ/mol